[4+2] cycloaddition, calculated reaction energy and barrier (electronic energies, gas phase; relative to separate molecules; closed-shell steps only; from a machine-learned potential)

reaction energy, barrier in kcal/mol
C/C(Cl)=C\CF.C=CC#CCF → C[C@]1(Cl)C(CF)=C=CC[C@@H]1CF: -17.8 ± 0.8, 32.2 ± 0.8
C=C(N)N=C=O.F/C=C(/F)CCl → NC1=NC(=O)[C@](F)(CCl)[C@H](F)C1: -49.4 ± 0.8, 22.7 ± 0.9
C=C(C#N)CBr.OC1=NN=CC1 → N#C[C@]1(CBr)C[C@]2(O)C[C@H]1N=N2: -21.1 ± 0.8, 18.0 ± 0.8
C=NC1=C(C)C1.FC1OC=C1Br → C[C@]12CC1=NC[C@@]1(Br)[C@H](F)O[C@H]12: -63.9 ± 0.8, 13.1 ± 0.8
C=CC(=S)C=C.N#CC(O)CF → C=CC1=CCC(C(O)CF)=NS1: -27.2 ± 0.8, 21.9 ± 0.8
C=C=C=C(C)Cl.CSC(=S)N1NO1 → CS[C@]1(N2NO2)CC#C[C@@](C)(Cl)S1: -2.7 ± 0.9, 27.4 ± 0.9
C=C(Br)C1=NC1.N/C=C\CF → N[C@H]1[C@@H](CF)CC(Br)=C2CN21: -27.6 ± 0.8, 19.7 ± 0.8
C#CN(N)CF.O=C1C=NC1 → NN(CF)C1=CN2C=C(C2)O1: 41.4 ± 0.8, 66.5 ± 2.2
ClC1=CCN=N1.O=NC(S)CO → OC[C@H](S)N1O[C@@H]2CN1N=C2Cl: -4.8 ± 0.9, 28.0 ± 2.2
C=NC1=C(C)C1.FC1OC=C1Br → C[C@]12CC1=NC[C@H]1O[C@H](F)[C@]12Br: -60.0 ± 0.8, 20.6 ± 0.8